Computed reactions, easiest found (gas phase, electronic energies; reactants and products apart; closed-shell steps only; ±3 kJ/mol)

product, barrier, reaction energy (kJ/mol)

Start: CC1CCC(=O)N1C
CC1CC=C(O)N1C	325	120  ([1,3] hydrogen shift)
C=CCC/C(O)=N/C	333	143
CC1CC=C([O-])[NH+]1C	343	167  (hydrogen shift)
C/N=C(\C)CCC=O	372	131
C/C=C\CC(=O)NC	399	72
C/N=C/CCC(C)=O	425	108


Start: COC1CC(=N)CC=N1
C=O.N=C1CC=NCC1	204	63  (loss of formaldehyde)
C/C=N\C(CC#N)OC	414	13
COC(C)/N=C\CC#N	421	31


Start: CCC1(N/C=N/O)C(=N)N1C
CCC1(NC#N)C(=N)N1C.O	255	-105  (loss of water)


Start: CP/N=C(/C)N.NOCOC=O
CP/N=C(/C)NC(O)OCON	191	7  (addition)
C/C(N)=N/P(C)OCOCON	264	-65  (addition)